[1,5] hydrogen shift, calculated reaction energy (gas phase, no zero-point energy; closed-shell steps only)

reaction energy in kJ/mol
- OC1=C(N=S)OCC1 → O=C1CCO/C1=N/S: -76 ± 2
- C=C(C)C1=C(C)N=CC1 → C=C(C)C1=CCN=C1C: -11 ± 3
- NCSC1=CC=NC1Cl → NCSc1cc[nH]c1Cl: -58 ± 3
- CC1CC=NC=C1CN → C[C@@H]1C=CN=C[C@@H]1CN: +12 ± 3
- NCC1=C=CCN=C1 → NCC1=CNCC#C1: +69 ± 2
- O=C=C=C=C=NC1CC1=O → O=C=CC#C/N=C1/CC1=O: -33 ± 9